Computed activation energies (gas phase, no zero-point energy; machine-learned potential)

CC(O)(C(=O)F)[PH:1]#[N+][S-:2]>>CC(O)(C(=O)F)/[P:1]=N/[SH:2]
broken P1-H3; formed S2-H3
activation energy 27.7 ± 2.1 kcal/mol

C[C:1](C(=O)F)([OH:2])[PH:3]#[N+][S-:4]>>C[C:1](C(=O)F)=[O:2].N(=[PH:3])[SH:4]
broken C1-P3, O2-H5; formed S4-H5
activation energy 28.2 ± 2.1 kcal/mol

O=C(F)[C:2](O)([CH3:1])[PH:3]#[N+][S-:4]>>N(=[PH:3])[SH:4].O=C(F)[C:2](O)=[CH2:1]
broken C1-H5, C2-P3; formed S4-H5
activation energy 29.2 ± 2.1 kcal/mol

C[C:1]([OH:2])([PH:3]#[N+][S-])[C:4](F)=[O:5]>>C[C:1](=[O:2])[CH:4](F)[OH:5].[S-][N+]#[P:3]
broken C1-P3, O2-H6, P3-H7; formed C4-H7, O5-H6
activation energy 46.2 ± 2.1 kcal/mol

CC(O)([PH:1]#[N+][S-:2])[C:3](F)=[O:4]>>C[C@]1(O)[P:1]=N[S:2][O:4][C@@H:3]1F
broken P1-H5; formed S2-O4, C3-H5
activation energy 49.8 ± 2.1 kcal/mol

---

C=[C:1]1N=C(C)[C@@H:2]2[C@H](C#N)[C@@H:3]2[O:4]1>>C=[C:1]=N/C(C)=[CH:2]\C(C#N)[CH:3]=[O:4]
broken C1-O4, C2-C3
activation energy 35.7 ± 0.8 kcal/mol